Calculated barriers (gas phase, no zero-point energy; relative to separate molecules; from a machine-learned potential, ±0.8 kcal/mol)

From CC1(C=O)CC1.CN(C)PBr
1. CN(C)P(Br)C(O)C1(C)CC1; activation energy 42.5 kcal/mol  (addition)